Lowest calculated barriers found (gas phase, electronic energies; reactants and products apart; closed-shell steps only; from a machine-learned potential)

reaction, barrier, reaction energy (kcal/mol)
C=C1CCC1(F)C(C)=S >> C=C=CC/C(F)=C(/C)S  56.0 ± 2.1  11.4 ± 0.6
C=C1CCC1(F)C(C)=S >> C[C@]1(S)CC2=CC[C@]21F  59.4 ± 0.6  32.9 ± 0.6
C=C1CCC1(F)C(C)=S >> C=C(S)C1(F)CCC1=C  60.4 ± 0.6  3.6 ± 0.6
C=C1CCC1(F)C(C)=S >> C=C1CC=C1C(C)=S.F  62.5 ± 0.7  11.9 ± 0.6
C=C1CCC1(F)C(C)=S >> C=C1S[C@]2(C)CC[C@]12F  62.6 ± 2.1  -3.8 ± 0.6
C=C1[SiH2]C1C.ClC1CONS1 >> C=C[C@H](C)[SiH2]N1OC[C@@H](Cl)S1  20.3 ± 0.8  -58.7 ± 0.8
C=C1[SiH2]C1C.ClC1CONS1 >> C=C1C(C)[SiH2]OCC(Cl)S1=N  27.1 ± 0.8  -85.5 ± 0.8
O=C(F)N=C=C1C2=NC12 >> [C-]#[N+]C=C=C=NC(=O)F  0.9 ± 0.6  -47.5 ± 0.6
O=C(F)N=C=C1C2=NC12 >> C#[N+][C-]=C=C=NC(=O)F  35.9 ± 0.7  -11.7 ± 2.1
CC(=O)NCNOC(C)=O >> C=NOC(C)=O.CC(=N)O  39.6 ± 0.7  27.0 ± 0.7
CC(=O)NCNOC(C)=O >> CC(=O)NC=N.CC(=O)O  46.3 ± 0.7  -29.6 ± 0.7
CC(=O)NCNOC(C)=O >> CC(=O)N1CNOC1(C)O  62.6 ± 0.8  8.9 ± 0.7
CC(=O)NCNOC(C)=O >> C=NOC(C)=O.CC(N)=O  75.8 ± 0.7  16.5 ± 0.7
CO[C@](O)(F)[C@@H](C)CCl >> COC(=O)C(C)CCl.F  30.9 ± 0.6  -1.4 ± 0.6
CO[C@](O)(F)[C@@H](C)CCl >> CC(CCl)C(=O)F.CO  43.2 ± 0.6  9.5 ± 0.6
CO[C@](O)(F)[C@@H](C)CCl >> CO/C(O)=C(/C)CCl.F  50.2 ± 0.6  25.1 ± 0.6
CO[C@](O)(F)[C@@H](C)CCl >> C=C(C)C(O)(F)OC.Cl  60.0 ± 0.6  19.7 ± 0.6
CO[C@](O)(F)[C@@H](C)CCl >> CO/C(F)=C(\C)CCl.O  77.3 ± 0.6  29.0 ± 0.6
CC1=C=C(O)C(=C=O)C(C)S1 >> CC1=CC(=O)C(=C=O)C(C)S1  18.3 ± 0.8  -47.4 ± 0.8
CC1=C=C(O)C(=C=O)C(C)S1 >> C/C=C1/C(=O)C(C(C)=S)=C1O  41.1 ± 0.8  -31.9 ± 0.8
CC1=C=C(O)C(=C=O)C(C)S1 >> CC#CC(O)=C=C=O.CC=S  42.2 ± 0.8  31.0 ± 0.8
CC1=C=C(O)C(=C=O)C(C)S1 >> CC1=C2C(=O)[C@]2(C=O)[C@@H](C)S1  48.7 ± 2.1  4.3 ± 0.8
CC1=C=C(O)C(=C=O)C(C)S1 >> CC(=C=C=O)SC(C)C=C=O  52.0 ± 0.8  -6.2 ± 0.8
CC1=C=C(O)C(=C=O)C(C)S1 >> C=C1S[C@H](C)[C@@]2(C=O)C(O)=C12  58.8 ± 1.0  16.1 ± 0.8
C/C=C1/CC1CO >> C=O.CCC1=CC1  56.6 ± 0.3  34.5 ± 0.3
C/C=C1/CC1CO >> C=CC/C(O)=C/C  73.9 ± 0.3  -20.5 ± 0.3
C/C=C1/CC1CO >> CC[C@]12C[C@H]1CO2  75.5 ± 0.3  3.3 ± 0.3
C/C=C1/CC1CO >> C=C1C/C1=C/C.O  77.2 ± 0.3  19.8 ± 0.3
C/C=C1/CC1CO >> C/C=C1/CCC1O  81.4 ± 0.3  -13.5 ± 0.3
CC#CC(F)(C=O)N1CC1 >> C=C=C1[C@H](O)[C@@]1(F)N1CC1  56.5 ± 0.7  29.4 ± 0.7
CC#CC(F)(C=O)N1CC1 >> C1=NC1.CC=C=C(F)C=O  57.8 ± 0.7  30.2 ± 0.7
CC#CC(F)(C=O)N1CC1 >> C=NCC(C)=C=C(F)C=O  61.3 ± 0.7  -12.3 ± 0.7
CC#CC(F)(C=O)N1CC1 >> C1=NC1.CC#C/C(F)=C/O  68.9 ± 0.7  33.3 ± 0.7